Computed reactions and their energies (electronic energies, gas phase; reactants and products apart; machine-learned potential, ±0.8 kcal/mol)

From CN/N=C/CN.N=C1CC(F)N1

| product | reaction energy (kcal/mol) | kind |
|---|---|---|
| CN/N=C/CN.NC1=NC(F)C1 | 1.6 | hydrogen shift, carried by another molecule |
| CN/N=C/CN[C@]1(N)C[C@H](F)N1 | -9.6 | addition |